Computed reactions, easiest found (electronic energies, gas phase; relative to separate molecules; machine-learned potential, ±0.5 kcal/mol)

C=[N+]=[N-].CN=C=N

| product | barrier (kcal/mol) | reaction energy (kcal/mol) |
|---|---|---|
| CN1N=NCC1=N | 20.0 | -29.7 |
| C/N=C(/[NH-])C[N+]#N | 21.9 | 16.4 |
| CN1CN=NC1=N | 29.6 | -34.9 |
| C/N=C1\N=NCN1 | 30.7 | -30.4 |
| C/N=C1/N=NCN1 | 33.0 | -30.1 |